Loss of hydrogen bromide: 6 computed examples (gas phase, electronic energies; products apart; closed-shell steps only; ±3 kJ/mol)

barrier, reaction energy in kJ/mol
C=CNOC(S)(Br)C(=C)N>>Br.C=CNOC(=S)C(=C)N  110  0
SOC1=CCOC1Br>>Br.SOc1ccoc1  117  28
O=C(Cl)[C@@H](Br)[C@]1(Br)CCO1>>Br.O=C(Cl)/C(Br)=C1\CCO1  153  61
C/C(Cl)=C(\N)Br>>Br.CC(Cl)=C=N  178  110
CC(=O)CC1(Br)CO1>>Br.CC(=O)/C=C1\CO1  196  101
C=NOC(C)(C)C(C)Br>>Br.C=CC(C)(C)ON=C  230  101